Isomers, calculated energies in kcal/mol (gas phase, electronic energies; best shapes found; ±0.4 kcal/mol)

isomer,energy
CB1OC=CS1,0.0
CB1C=COS1,37.2
CB1SC1C=O,46.6
CB1S/C1=C/O,60.0
C[BH-]1SC1C#[O+],63.0
C=BS/C=C\O,78.8